[1,5] hydrogen shift, calculated barrier and reaction energy (electronic energies, gas phase; closed-shell steps only; machine-learned potential, ±3 kJ/mol)

(barrier, reaction energy; kJ/mol)
C=C1CC(N)=C(C(=O)Cl)N1>>C=C1CC(=N)/C(=C(\O)Cl)N1  65  51
C/C=C1\N=C=CCCC1C>>C=CC1=NC=CCCC1C  266  -77
CCC/C=N/C(C)=N\C>>C=N/C(C)=N\CCCC  140  19
C=C=C(Cl)/C(=C/Br)CC>>C#C/C(Cl)=C(/CC)CBr  206  -2
C/C(=C/C(=O)O)CN>>C/C(C=C(O)O)=C\N  170  85
CC(=O)C1=C(C)N(C)C1>>C=C1/C(=C(/C)O)CN1C  138  41